Computed activation energies (gas phase, electronic energies; relative to separate molecules)

From C1=CCC=C1.OB(O)C1CO1
  OB(O[C@@H]1C=CCC1)[C@H]1CO1   barrier 204 ± 3 kJ/mol  (addition)
  OB(OC1CC=CC1)C1CO1   barrier 235 ± 3 kJ/mol  (addition)
  OB(O)[C@@H]1C=C[C@H]([C@@H]2CO2)C1   barrier 244 ± 3 kJ/mol
  OB(O)[C@@H]1O[C@H]1[C@@H]1C=CCC1   barrier 249 ± 3 kJ/mol  (addition)
  OB(O[C@@H]1C=CCC1)[C@@H]1CO1   barrier 250 ± 3 kJ/mol  (addition)
  OB(O)[C@@]1([C@H]2C=CCC2)CO1   barrier 250 ± 9 kJ/mol  (addition)